Isomers, calculated energies in kcal/mol (gas phase, no zero-point energy; best shapes found; ±0.6 kcal/mol)

COC(C)([O-])CCCl  0
COC(C)(O)C[CH-]Cl  31
[CH2-]C(O)(CCCl)OC  34